Loss of ketene: 6 computed examples (gas phase, no zero-point energy; products apart; closed-shell steps only; from a machine-learned potential, ±0.6 kcal/mol)

barrier, reaction energy in kcal/mol
C#COC(O)/C=N/C | C/N=C/C=O.C=C=O | 25 | -20
CC(=O)OC(=O)CCC=O | C=C=O.O=CCCC(=O)O | 40 | +26
CC(=O)OC(=O)CCC(=O)N(C)C | C=C=O.CN(C)C(=O)CCC(=O)O | 41 | +27
C=C(O)C(C)=C=C=CON | C=C=O.CC#C/C=C/ON | 47 | +9
CC(=O)CC(=O)CCC=O | C=C(O)CCC=O.C=C=O | 55 | +38
CC(=O)CC(=O)CCC(=O)CC#N | C=C(O)CCC(=O)CC#N.C=C=O | 61 | +40